Lowest calculated barriers found (gas phase, electronic energies; machine-learned potential)

reactant: C1=N[SiH2]C=c2oncc2=1
product: N#Cc1cnoc1C=[SiH2]
barrier: 9.8 ± 0.7 kcal/mol
reaction energy: -1.8 ± 0.7 kcal/mol

reactant: C1=N[SiH2]C=c2oncc2=1
product: c1noc2c[siH]ncc12
barrier: 50.7 ± 0.8 kcal/mol
reaction energy: -35.4 ± 0.7 kcal/mol

reactant: C1=CC2COC2=N1
product: C1=CC2(CO2)N=C1
barrier: 15.5 ± 0.5 kcal/mol
reaction energy: -12.6 ± 0.5 kcal/mol

reactant: C1=CC2COC2=N1
product: C=C/C=C\N=C=O
barrier: 26.0 ± 0.5 kcal/mol
reaction energy: -39.0 ± 0.5 kcal/mol

reactant: C1=CC2COC2=N1
product: C1=NC2OCC2=C1
barrier: 42.2 ± 0.5 kcal/mol
reaction energy: 8.3 ± 0.5 kcal/mol

reactant: C1=CC2COC2=N1
product: C1=NC2=C(C1)CO2
barrier: 46.1 ± 0.5 kcal/mol
reaction energy: 14.4 ± 0.5 kcal/mol

reactant: CC(C)CC(=O)C[O-]
product: CC(C)/C=C(\[O-])CO
barrier: 15.8 ± 0.3 kcal/mol
reaction energy: -10.8 ± 0.3 kcal/mol

reactant: CC(C)CC(=O)C[O-]
product: CC(C)/C=C(/[O-])CO
barrier: 16.3 ± 0.3 kcal/mol
reaction energy: -8.6 ± 0.3 kcal/mol

reactant: CC(C)CC(=O)C[O-]
product: [CH2-]OC(=O)CC(C)C
barrier: 36.5 ± 0.3 kcal/mol
reaction energy: 23.7 ± 0.3 kcal/mol

reactant: CC(C)CC(=O)C[O-]
product: CC(C)C/C([O-])=C\O
barrier: 43.1 ± 0.4 kcal/mol
reaction energy: 2.7 ± 0.3 kcal/mol

reactant: CC(C)CC(=O)C[O-]
product: C=C([O-])COC(C)C
barrier: 70.3 ± 0.4 kcal/mol
reaction energy: 4.7 ± 0.3 kcal/mol

reactant: CC(C)CC(=O)C[O-]
product: CC(C)COC[C-]=O
barrier: 75.7 ± 0.6 kcal/mol
reaction energy: 37.0 ± 0.3 kcal/mol